Calculated reactions, lowest barriers found (gas phase, no zero-point energy; closed-shell steps only; from a machine-learned potential, ±0.6 kcal/mol)

reaction, reaction energy, barrier (kcal/mol)
Cc1ccnc([SiH3])n1 >> CC1=CC=NC(=[SiH2])N1  36  59
Cc1ccnc([SiH3])n1 >> CC1=[N+]=CN([SiH2-])C=C1  21  60
Cc1ccnc([SiH3])n1 >> C=C1C=CN=C([SiH3])N1  17  71
Cc1ccnc([SiH3])n1 >> CC1=NC2[SiH2]N2C=C1  31  87
Cc1ccnc([SiH3])n1 >> CC1C=CN2[SiH2]C2=N1  36  106
[SiH3]c1ccnc([SiH3])n1 >> [SiH2]=C1C=CN=C([SiH3])N1  29  55
[SiH3]c1ccnc([SiH3])n1 >> [SiH2]=[N+]1C=NC=C[C-]1[SiH3]  20  60
[SiH3]c1ccnc([SiH3])n1 >> [SiH2]=C1N=CCC([SiH3])=N1  41  68
[SiH3]c1ccnc([SiH3])n1 >> [SiH3][C@@H]1N=C[C@H]2[SiH2]C2=N1  51  102